Computed reactions and their energies (electronic energies, gas phase; relative to separate molecules; closed-shell steps only; ±0.8 kcal/mol)

CC/[CH:1]=[CH:2]\Br.PC1(O[CH3:3])CC1>>CC[CH:1]([CH2:2]Br)[CH2:3]OC1(P)CC1
broken C3–H4; formed C1–C3, C2–H4
ΔE -29.2 kcal/mol

CC/[CH:1]=[CH:2]\Br.COC1(P)C[CH2:3]1>>CC[CH2:1][C@@H:2](Br)[C@@H:3]1C[C@@]1(P)OC
broken C3–H4; formed C1–H4, C2–C3
ΔE -27.7 kcal/mol